Calculated reactions, lowest barriers found (gas phase, electronic energies; products apart; closed-shell steps only; from a machine-learned potential)

Reactant: O=C=C=C=C=S
Product: [O+]#CC1=C=C1[S-]
Barrier: 38 ± 2 kcal/mol
Reaction energy: +32 ± 2 kcal/mol

Reactant: C=C(N)/C(=C/F)CN
Product: NCC1=C(N)CC1F
Barrier: 35 ± 1 kcal/mol
Reaction energy: +1 ± 1 kcal/mol

Reactant: C=C(N)/C(=C/F)CN
Product: CC1(N)NC/C1=C\F
Barrier: 64 ± 1 kcal/mol
Reaction energy: +11 ± 1 kcal/mol

Reactant: C=C(N)/C(=C/F)CN
Product: [CH-]=C([NH3+])/C(=C/F)CN
Barrier: 74 ± 1 kcal/mol
Reaction energy: +66 ± 1 kcal/mol

Reactant: C=C(N)/C(=C/F)CN
Product: N=C1C[C@@H](F)[C@H]1CN
Barrier: 84 ± 1 kcal/mol
Reaction energy: +2 ± 1 kcal/mol

Reactant: C=C(N)/C(=C/F)CN
Product: C=C(N)/C=C/F.C=N
Barrier: 106 ± 1 kcal/mol
Reaction energy: +24 ± 1 kcal/mol

Reactant: C=CNN(C)C=C
Product: C/N=C/CCC=N
Barrier: 31 ± 1 kcal/mol
Reaction energy: -31 ± 1 kcal/mol

Reactant: C=CNN(C)C=C
Product: C/N=C\CCC=N
Barrier: 39 ± 1 kcal/mol
Reaction energy: -27 ± 1 kcal/mol

Reactant: C=CNN(C)C=C
Product: C=CN=C.CC=N
Barrier: 43 ± 1 kcal/mol
Reaction energy: -7 ± 1 kcal/mol

Reactant: C=CNN(C)C=C
Product: C/C=N/C.C=C=N
Barrier: 49 ± 1 kcal/mol
Reaction energy: -3 ± 1 kcal/mol

Reactant: C=CNN(C)C=C
Product: C=C=NC.CC=N
Barrier: 54 ± 1 kcal/mol
Reaction energy: -2 ± 1 kcal/mol

Reactant: C=C(/C=C\Cl)OC
Product: COC1=CC(Cl)C1
Barrier: 50 ± 1 kcal/mol
Reaction energy: +3 ± 1 kcal/mol

Reactant: C=C(/C=C\Cl)OC
Product: COC1=C(CCl)C1
Barrier: 73 ± 1 kcal/mol
Reaction energy: +34 ± 1 kcal/mol

Reactant: C=C(/C=C\Cl)OC
Product: CCC(=O)/C=C\Cl
Barrier: 76 ± 1 kcal/mol
Reaction energy: -21 ± 1 kcal/mol

Reactant: C=C(/C=C\Cl)OC
Product: C#C/C=C\Cl.CO
Barrier: 80 ± 1 kcal/mol
Reaction energy: +33 ± 1 kcal/mol

Reactant: N[C@@H]1CSNO[C@]1(O)N=O
Product: NC(CSN=O)/C(O)=N\O
Barrier: 30 ± 1 kcal/mol
Reaction energy: -13 ± 1 kcal/mol

Reactant: N[C@@H]1CSNO[C@]1(O)N=O
Product: N=O.NC1CSNOC1=O
Barrier: 80 ± 2 kcal/mol
Reaction energy: +11 ± 1 kcal/mol

Reactant: CC1N=C(Cl)NO1
Product: CC1N=C(Cl)[N-][OH+]1
Barrier: 53 ± 1 kcal/mol
Reaction energy: +35 ± 1 kcal/mol

Reactant: CC1N=C(Cl)NO1
Product: Cc1nc(Cl)no1.[H][H]
Barrier: 53 ± 1 kcal/mol
Reaction energy: +1 ± 1 kcal/mol

Reactant: CC1N=C(Cl)NO1
Product: C.Clc1ncon1
Barrier: 69 ± 1 kcal/mol
Reaction energy: -7 ± 1 kcal/mol